Isomers, calculated energies in kcal/mol (electronic energies, gas phase; best shapes found; ±0.6 kcal/mol)

isomer,energy
O=CCNC(=O)CF,0.0
N/C=C(\O)C(=O)CF,10.9
NCC(=O)C(=O)CF,16.7
[NH2+]=C/C([O-])=C(\O)CF,36.1